Computed activation energies (gas phase, no zero-point energy; relative to separate molecules; ±3 kJ/mol)

# C=[N+](C)[O-].O=CCc1cccs1

| product | barrier (kJ/mol) | kind |
|---|---|---|
| CN1COC(Cc2cccs2)O1 | 18 | [3+2] cycloaddition |

# CC[C@H](C(N)=S)[C@@H](Cl)SC

| product | barrier (kJ/mol) | kind |
|---|---|---|
| CC[C@H](C(=N)S)[C@@H](Cl)SC | 186 | [1,3] hydrogen shift |
| CC/C(=C(/N)S)C(Cl)SC | 251 | [1,3] hydrogen shift |
| CC/C(=C(/[NH3+])[S-])C(Cl)SC | 326 | [1,3] hydrogen shift |
| CCCC(Cl)SC.N=C=S | 401 |  |

# C#CC(=N)F.C=C=C(C)ON

| product | barrier (kJ/mol) | kind |
|---|---|---|
| C=C(/C=C/C(=N)F)C(=C)ON | 94 | addition |